Easiest reactions found, calculated (electronic energies, gas phase; reactants and products apart; closed-shell steps only; machine-learned potential)

# C=NC(O)(CP)C(N)(N)F
* C=NC(O)(CP)C(=N)N.F, Ea = 1.18 ± 0.03 eV; energy change +0.32 ± 0.03 eV  (loss of hydrogen fluoride)
* C/N=C(/O)C(N)(N)F.C=P, Ea = 2.06 ± 0.03 eV; energy change +0.99 ± 0.03 eV
* C/N=C(/O)CP.N=C(N)F, Ea = 2.52 ± 0.03 eV; energy change +0.20 ± 0.03 eV

---

# N/C=C/ON
* N=CCON, Ea = 2.80 ± 0.02 eV; energy change -0.08 ± 0.02 eV  ([1,3] hydrogen shift)

---

# C#CC(=C)OC.C1=NOCN1
* COC1=C=CN2OCNC2C1, Ea = 1.47 ± 0.03 eV; energy change -0.35 ± 0.03 eV  ([4+2] cycloaddition)
* COC1=C=CC2NCON2C1, Ea = 1.60 ± 0.03 eV; energy change -0.21 ± 0.03 eV  ([4+2] cycloaddition)
* COC(C)=C=CN1C=NOC1, Ea = 1.60 ± 0.03 eV; energy change -1.04 ± 0.03 eV  (addition)

---

# COC(N=C=S)=C(C)C
* COC1=NC(=S)C1(C)C, Ea = 1.56 ± 0.03 eV; energy change +0.32 ± 0.03 eV  (ring closure (ring of 4))
* COC(=S)N=C=C(C)C, Ea = 2.37 ± 0.03 eV; energy change +0.72 ± 0.03 eV  ([1,3] shift of a group)
* C=O.CC(C)=C=NC=S, Ea = 2.81 ± 0.03 eV; energy change +1.87 ± 0.03 eV  (loss of formaldehyde)

---

# CC1C(=O)CON1S
* CC(N=S)C(=O)CO, Ea = 1.72 ± 0.02 eV; energy change -0.53 ± 0.09 eV

---

# C=C(/C(=C\[SiH3])CC)C(C)C
* CCC1=C(C(C)C)CC1[SiH3], Ea = 1.66 ± 0.03 eV; energy change +0.18 ± 0.03 eV  (ring closure (ring of 4))
* CC/C(C=[SiH2])=C(/C)C(C)C, Ea = 2.62 ± 0.03 eV; energy change +0.70 ± 0.03 eV  ([1,5] hydrogen shift)
* CCC1=C(C(C)C)C[SiH2]C1, Ea = 2.64 ± 0.03 eV; energy change -1.08 ± 0.03 eV
* C/C(=C1\[C@H](C)[C@H]1[SiH3])C(C)C, Ea = 3.02 ± 0.09 eV; energy change +0.53 ± 0.03 eV

---

# C=C1N[C@H](C)[C@H](S)O1
* CC(=O)NC(C)C=S, Ea = 1.19 ± 0.02 eV; energy change -0.70 ± 0.02 eV
* C=C(O)NC(C)C=S, Ea = 1.83 ± 0.02 eV; energy change +0.42 ± 0.02 eV
* C=CC(S)OC(C)=N, Ea = 2.68 ± 0.02 eV; energy change +0.08 ± 0.02 eV
* C=C=N[C@H](C)[C@@H](O)S, Ea = 3.49 ± 0.03 eV; energy change +0.73 ± 0.02 eV

---

# NOC[C@]1(N)O[C@H]1F
* N[C@@]1([C@@H](O)F)CON1, Ea = 1.24 ± 0.03 eV; energy change -0.50 ± 0.02 eV
* NOCC(N)C(=O)F, Ea = 1.25 ± 0.02 eV; energy change -1.19 ± 0.02 eV
* N=C(CON)C(O)F, Ea = 2.48 ± 0.02 eV; energy change -0.60 ± 0.02 eV